Computed reactions, easiest found (gas phase, no zero-point energy; relative to separate molecules)

product, reaction energy, barrier (kcal/mol)

Reactions of CC(=C=C=O)C(=S)Cl
CC1=C2C(=O)SC12Cl	32.7 ± 0.6	37.7 ± 0.6
C[C@@]12S[C@]1(Cl)C2=C=O	29.9 ± 0.6	39.7 ± 0.6
C=C1C(=C=O)C1(S)Cl	20.3 ± 0.6	52.3 ± 2.1
CC1=C(Cl)S[C]C1=O	14.7 ± 0.6	57.2 ± 0.6
C=C(C=C=O)C(=S)Cl	-16.7 ± 0.6	61.7 ± 0.6
CC1=C(Cl)SOC#C1	66.0 ± 0.6	67.9 ± 0.6

---

Reactions of OC1=CCN1.S=C1CC=CS1
O=C1NC[C@@H]1[C@@]1(S)CC=CS1	-45.8 ± 0.8	6.6 ± 0.8
OC1(Sc2cccs2)CCN1	-40.3 ± 0.8	14.1 ± 0.8
O=C1NC[C@@H]1[C@@H]1CCC(=S)S1	-57.6 ± 0.8	22.1 ± 0.8
OC1=NC[C@@H]1[C@H]1CSC(=S)C1	-40.7 ± 0.8	25.6 ± 0.8